Calculated reactions, lowest barriers found (electronic energies, gas phase; reactants and products apart)

product, barrier, reaction energy (kJ/mol)

**COC(O)N(C)CN**
CN(C=O)CN.CO	133 ± 2	-10 ± 2
CNCN.COC=O	154 ± 2	6 ± 2
C=N.CNC(O)OC	245 ± 2	79 ± 2
C.CN(CN)C(=O)O	388 ± 2	-120 ± 2

* * *

**CC(C)(F)PF**
CC(C)P(F)F	204 ± 2	-149 ± 2
CC(C)=PF.F	214 ± 2	23 ± 2
C=C(C)PF.F	230 ± 2	58 ± 2
CC1(F)CP1.F	325 ± 2	144 ± 2
C.C/C(F)=P/F	375 ± 2	82 ± 2
CC(F)CPF	406 ± 2	-5 ± 2

* * *

**COC1(C)CCC1=O**
C=C(C)OC.C=C=O	223 ± 1	75 ± 1
C=O.CC1=C(O)CC1	254 ± 1	98 ± 1
C=C1CCC1=O.CO	291 ± 1	76 ± 1
CO[C@@]1(C)C[C@@H]1C=O	320 ± 1	23 ± 1
CCCC(C)=O.[C-]#[O+]	403 ± 2	-100 ± 1

* * *

**CC1(Cl)CON1.O=C1OCC1=S**
CC1(Cl)CON1C(=O)C(=S)CO	134 ± 4	-97 ± 4
C[C@@]1(Cl)CO[C@]2(COC2=O)SN1	144 ± 10	-290 ± 4
OC1=C(SCC2(Cl)CON2)CO1	251 ± 4	17 ± 4